Computed reactions and their energies (electronic energies, gas phase; machine-learned potential, ±0.6 kcal/mol)

C=CC(S)/C(O)=C\F

| product | reaction energy (kcal/mol) |
|---|---|
| C=C[C@H]1S[C@]1(O)CF | -7.3 |
| C[C@H]1S[C@@H]1/C(O)=C\F | -9.8 |
| C=CC(S)C(=O)CF | -10.6 |
| O[C@@]12[C@@H](F)C[C@@H]1[C@H]2S | 9.7 |
| O=C1[C@H](F)CC[C@H]1S | -30.5 |
| O=C1[C@@H](F)CC[C@H]1S | -30.3 |